Isomers by computed energy, kcal/mol (gas phase, no zero-point energy; best shapes found; ±0.6 kcal/mol)

CO/C=C/Cl  0
[CH2-]/[O+]=C\CCl  44
C[OH+]/C=[C-]/Cl  78

N/N=C\C1CNCS1  0
C=NCC(S)/C=N\N  14
N=N/C=C\CNCS  25
NN[C]C1CNCS1  33

C=C1CC(C)CC1=O  0
C=C/C(O)=C/C(=C)C  24
C=C=C(O)CC(=C)C  44

CC(=O)O/C=C\Cl  0
CC(=O)C(Cl)C=O  4
C=C(O)O/C=C\Cl  26

NCc1cccc(Cl)c1  0
N/C=C1/C=CCC(Cl)=C1  19
Cl[C@H]1C=CC=C2CN[C@@H]21  48

OB(O)c1ccc(CCl)cc1  0
C=C1C=CC(Cl)(B(O)O)C=C1  27
OB1OC12C=CC(CCl)=CC2  62
OB(O)C1=CCC(CCl)=C=C1  75